Lowest calculated barriers found (gas phase, no zero-point energy; ±0.016 eV)

Reactions of CO[C@H](C)[C@]1(O)O[C@H]1O
- COC(C)C(=O)C(O)O: barrier 1.42 eV, energy change -0.61 eV
- CO[C@H](C)[C@H](O)C(=O)O: barrier 1.77 eV, energy change -1.28 eV
- CO/C(C)=C(\O)C(O)O: barrier 2.19 eV, energy change -0.28 eV